Hydrogen shift, carried by another molecule, calculated (gas phase, no zero-point energy; relative to the pair in contact; products in contact; ±0.5 kcal/mol)

barrier, reaction energy in kcal/mol
- CC(Cl)[N+](=O)[O-].[Br-] → C/C(Cl)=[N+](/[O-])O.[Br-]: 37, 7
- CC(Cl)C#N.[Cl-] → CC(Cl)=C=N.[Cl-]: 43, 25
- C#CC(C)Cl.[Cl-] → C=C=C(C)Cl.[Cl-]: 43, 1
- CC#[O+].CCCl → C=C=[OH+].CCCl: 44, 32
- CC#[O+].C[C@H](Cl)[C@@H]1CO1 → C=C=[OH+].C[C@H](Cl)[C@@H]1CO1: 48, 35